Easiest reactions found, calculated (electronic energies, gas phase; products apart; closed-shell steps only; from a machine-learned potential)

O=C(c1cccs1)C1CO1
- O=CCC(=O)c1cccs1: ΔE = -24.5 ± 0.7 kcal/mol   activation energy 53.7 ± 2.1 kcal/mol
- CC(=O)C(=O)c1cccs1: ΔE = -27.7 ± 0.7 kcal/mol   activation energy 57.1 ± 2.1 kcal/mol
- O=C1c2sccc2CC1O: ΔE = -31.7 ± 0.7 kcal/mol   activation energy 84.5 ± 2.1 kcal/mol

O=CC(=O)C1CO1
- O=CC1=COCO1: ΔE = -10.1 ± 0.3 kcal/mol   activation energy 46.3 ± 0.3 kcal/mol
- O=CC1CO1.[C-]#[O+]: ΔE = -2.0 ± 0.3 kcal/mol   activation energy 55.8 ± 0.3 kcal/mol
- O=C=COCC=O: ΔE = +6.7 ± 0.3 kcal/mol   activation energy 56.6 ± 2.0 kcal/mol
- O=C=CCOC=O: ΔE = -27.7 ± 0.3 kcal/mol   activation energy 58.1 ± 2.0 kcal/mol
- C=COC(=O)C=O: ΔE = -21.9 ± 0.3 kcal/mol   activation energy 59.2 ± 2.0 kcal/mol
- O[C]C1CO1.[C-]#[O+]: ΔE = +46.0 ± 0.3 kcal/mol   activation energy 60.6 ± 0.3 kcal/mol
- O=CCC(=O)C=O: ΔE = -24.4 ± 0.3 kcal/mol   activation energy 61.3 ± 2.1 kcal/mol
- O=C/C(O)=C1/CO1: ΔE = +8.7 ± 0.3 kcal/mol   activation energy 77.2 ± 0.3 kcal/mol

CC(=O)NC(=O)C1CO1
- CC(=O)NC(=O)CC=O: ΔE = -26.2 ± 0.6 kcal/mol   activation energy 61.2 ± 2.1 kcal/mol
- CC(=O)N/C(O)=C1/CO1: ΔE = +27.1 ± 0.6 kcal/mol   activation energy 62.1 ± 0.6 kcal/mol
- C=C(O)NC(=O)C1CO1: ΔE = +11.7 ± 0.6 kcal/mol   activation energy 68.6 ± 0.6 kcal/mol
- C1CO1.CC(=O)N=C=O: ΔE = +18.7 ± 0.6 kcal/mol   activation energy 88.1 ± 0.6 kcal/mol

C=CC(=O)C1CO1
- [O-]C1=CC[O+]2CC12: ΔE = +50.7 ± 0.3 kcal/mol   activation energy 51.3 ± 0.3 kcal/mol
- C=CC(=O)CC=O: ΔE = -22.3 ± 0.3 kcal/mol   activation energy 58.7 ± 2.0 kcal/mol
- C=C/C(O)=C1/CO1: ΔE = +20.5 ± 0.3 kcal/mol   activation energy 70.8 ± 0.3 kcal/mol

CC(=O)OC(=O)C1CO1
- CC(=O)OCC1OC1=O: ΔE = +0.2 ± 0.4 kcal/mol   activation energy 38.0 ± 0.4 kcal/mol
- C=C=O.O=C(O)C1CO1: ΔE = +25.4 ± 0.4 kcal/mol   activation energy 38.4 ± 0.4 kcal/mol
- CC(=O)O.O=C=C1CO1: ΔE = +47.7 ± 0.4 kcal/mol   activation energy 49.3 ± 0.4 kcal/mol
- C[C@@]12OC[C@@H](O1)C(=O)O2: ΔE = -18.6 ± 0.4 kcal/mol   activation energy 54.4 ± 0.4 kcal/mol
- CC(=O)OC(=O)CC=O: ΔE = -24.5 ± 0.4 kcal/mol   activation energy 56.3 ± 2.0 kcal/mol
- CC(=O)OC(=O)C(C)=O: ΔE = -24.5 ± 0.4 kcal/mol   activation energy 64.6 ± 2.1 kcal/mol
- C=C(O)OC(=O)C1CO1: ΔE = +18.0 ± 0.4 kcal/mol   activation energy 75.8 ± 0.4 kcal/mol
- CC(=O)O/C(O)=C1/CO1: ΔE = +28.1 ± 0.4 kcal/mol   activation energy 78.4 ± 0.4 kcal/mol

Cc1ccc(C(=O)C2CO2)cc1
- Cc1ccc(C(=O)CC=O)cc1: ΔE = -24.9 ± 0.5 kcal/mol   activation energy 53.3 ± 2.1 kcal/mol
- Cc1ccc([C@@H]2O[C@H]2C=O)cc1: ΔE = +1.1 ± 0.5 kcal/mol   activation energy 82.0 ± 0.5 kcal/mol